Computed activation energies (gas phase, electronic energies; closed-shell steps only; ±0.5 kcal/mol)

From C[C@@H](N)[C@H](O)CF
* C=C(O)C(C)N.F, barrier 67.3 kcal/mol  (loss of hydrogen fluoride)
* C=CC(O)CF.N, barrier 70.8 kcal/mol  (loss of ammonia)
* CC([NH3+])[C-](O)CF, barrier 72.1 kcal/mol  ([1,3] hydrogen shift)
* CC(N)CC=O.F, barrier 75.7 kcal/mol  (loss of hydrogen fluoride)
* CC(N)/C=C/F.O, barrier 77.7 kcal/mol  (loss of water)
* C/C(N)=C\CF.O, barrier 79.0 kcal/mol  (loss of water)
* CCN.O=CCF, barrier 103.2 kcal/mol